Easiest reactions found, calculated (gas phase, no zero-point energy; reactants and products apart; from a machine-learned potential, ±0.8 kcal/mol)

# C=[N+](C)[O-].O=C(F)CC1CC1
1. CN1COC(F)(CC2CC2)O1; barrier 12.4 kcal/mol; ΔE -14.0 kcal/mol
2. C=NC.O=C(CC1CC1)OF; barrier 66.3 kcal/mol; ΔE +48.7 kcal/mol
3. C=NOC(=O)CC1CC1.CF; barrier 73.7 kcal/mol; ΔE +0.8 kcal/mol